Calculated reactions (gas phase, electronic energies; relative to separate molecules; closed-shell steps only; from a machine-learned potential, ±0.7 kcal/mol)

product, barrier (kcal/mol)

# CC[SiH2]C#CC(=O)ONC
C=N.CC[SiH2]C#CC(=O)O	43
C=C.CNOC(=O)C=C=[SiH2]	62  (loss of ethylene)
CC[SiH2]/C=C1\C(=O)ON1C	80


# CC(C)=CC=N.NCC=S
CC(C)C(C=N)S/C=C/N	26  (addition)
CC(C)[C@H](C=N)[C@@H](N)C=S	33  (addition)
CC(C)=CC(N)NCC=S	46  (addition)
CC(C)(CC=N)NCC=S	50  (addition)
CC(C)C(C=N)NCC=S	68  (addition)


# C/C=C(\Cl)O[C@H](C)[C@@H](Cl)ON
C/C=C(\Cl)ON.CCC(=O)Cl	43
C/C=C(/O)Cl.C/C=C(\Cl)ON	70


# O/C=C/C1=CO1.PCNCBr
OC/C=C1\OC1PCNCBr	42  (addition)


# C1=CCOCN=1.C=CC(=N)OC
C=C/C(=[NH+]/C1=CCOC[N-]1)OC	2  (addition)


# C/C=C1\SC=NCC1(C)C
C/C=C/C(C)(C)/C=N\C=S	74
CC[C@]12S[C@H]1N=CC2(C)C	74
C=CC(=S)C(C)(C)CN=C	75